Lowest calculated barriers found (electronic energies, gas phase; products apart; ±0.03 eV)

reaction, reaction energy, barrier (eV)
C/C=C/CCNC>>C=CCC.C=NC  0.88  2.21
C/C=C/CCNC>>CCC1CCN1C  0.17  3.20
C/C=C/CCNC>>CCC1CCNC1  -0.69  4.14
C/C=C/CCNC>>CC1CCCNC1  -0.96  4.43
C[C@@H]1CO[C@@](O)(F)[C@H]1C>>C[C@@H]1COC(=O)[C@H]1C.F  0.02  1.31
C[C@@H]1CO[C@@](O)(F)[C@H]1C>>C[C@H](CO)[C@H](C)C(=O)F  0.15  1.93
C[C@@H]1CO[C@@](O)(F)[C@H]1C>>CC1=C(O)OCC1C.F  1.09  3.12
C[C@@H]1CO[C@@](O)(F)[C@H]1C>>CCC(C)COC(=O)F  -0.03  3.62
C[C@@H]1CO[C@@](O)(F)[C@H]1C>>C=C(C)C(C)C(O)(O)F  0.38  3.66
C[C@@H]1CO[C@@](O)(F)[C@H]1C>>C[C@@H]1CO[C@@H](O)[C@@]1(C)F  0.57  3.68
C[C@@H]1CO[C@@](O)(F)[C@H]1C>>C/C(=C(\O)F)C(C)CO  1.16  3.94